Computed reactant, transition state and product (gas phase, electronic energies; from a machine-learned potential, ±2 kJ/mol)

CCC1=C(Cl)CC(F)C1 → CCC1=C(Cl)CC=C1.F (loss of hydrogen fluoride)

19
reactant, positions in Å
C 2.48 0.31 -0.43
C 1.62 -0.67 0.37
C 0.16 -0.41 0.19
C -0.73 -1.16 -0.46
Cl -0.40 -2.64 -1.27
C -2.13 -0.62 -0.42
C -1.91 0.80 0.13
F -1.86 1.68 -0.95
C -0.54 0.78 0.80
H 2.27 0.22 -1.49
H 3.54 0.11 -0.27
H 2.28 1.34 -0.14
H 1.85 -1.69 0.07
H 1.87 -0.58 1.43
H -2.61 -0.58 -1.39
H -2.76 -1.21 0.25
H -2.71 1.14 0.78
H -0.02 1.73 0.61
H -0.62 0.67 1.88

19
transition state, 251 kJ/mol above the reactant
C 2.47 0.24 -0.26
C 1.60 -0.77 0.50
C 0.15 -0.51 0.29
C -0.72 -1.20 -0.47
Cl -0.37 -2.61 -1.39
C -2.09 -0.59 -0.48
C -1.90 0.63 0.36
F -1.56 1.99 -0.98
C -0.56 0.69 0.82
H 2.29 0.16 -1.33
H 3.52 0.05 -0.07
H 2.25 1.26 0.05
H 1.83 -1.78 0.19
H 1.82 -0.70 1.57
H -2.46 -0.35 -1.47
H -2.82 -1.25 0.01
H -2.73 1.20 0.75
H -0.64 1.57 -0.13
H -0.29 1.19 1.74

19
product, 27 kJ/mol relative to the reactant
C 2.38 0.26 -0.21
C 1.57 -0.78 0.55
C 0.10 -0.57 0.37
C -0.76 -1.26 -0.40
Cl -0.38 -2.64 -1.35
C -2.13 -0.68 -0.35
C -1.95 0.48 0.58
F -0.63 2.37 -1.53
C -0.67 0.52 0.99
H 2.19 0.18 -1.28
H 3.45 0.12 -0.05
H 2.12 1.27 0.09
H 1.83 -1.78 0.22
H 1.81 -0.72 1.62
H -2.47 -0.37 -1.35
H -2.86 -1.40 0.03
H -2.75 1.14 0.89
H -0.85 1.84 -0.80
H -0.24 1.24 1.67

Bond lengths, start to saddle to product (Å; atoms in order): C7–F8 1.39, 1.94, 3.13; C9–H18 1.09, 1.29, 2.23; F8–H18 2.41, 1.32, 0.93


C=CP(O)C#CC → C=C=C1C(C)P1O

14
reactant, positions in Å
C 2.71 -1.26 0.74
C 1.40 -1.04 0.87
P 0.79 0.62 1.27
O -0.15 0.35 2.59
C -0.42 0.74 -0.01
C -1.22 0.91 -0.91
C -2.17 1.12 -1.99
H 3.42 -0.46 0.88
H 3.10 -2.23 0.49
H 0.69 -1.84 0.72
H -0.86 -0.28 2.42
H -1.86 0.59 -2.89
H -2.27 2.18 -2.23
H -3.16 0.74 -1.71

14
transition state, 203 kJ/mol above the reactant
C 1.22 -0.62 -0.55
C 0.67 -0.63 0.75
P 0.50 0.82 1.78
O -0.03 0.23 3.21
C -0.95 1.03 0.77
C -1.18 0.98 -0.45
C -0.99 0.61 -1.76
H 2.01 0.12 -0.73
H 1.43 -1.59 -0.98
H 0.06 -1.49 1.02
H -0.81 -0.33 3.13
H 0.28 -0.19 -1.30
H -0.59 1.34 -2.45
H -1.63 -0.15 -2.20

14
product, 40 kJ/mol relative to the reactant
C 1.88 -0.89 -0.46
C 0.68 -0.71 0.43
P 0.68 0.67 1.68
O -0.34 0.20 2.87
C -0.26 0.41 0.16
C -1.17 0.84 -0.65
C -2.10 1.29 -1.45
H 2.37 0.07 -0.65
H 2.61 -1.56 -0.00
H 0.20 -1.63 0.76
H -1.16 -0.20 2.55
H 1.59 -1.30 -1.43
H -1.85 1.93 -2.29
H -3.14 1.03 -1.29

Bond lengths, start to saddle to product (Å; atoms in order): C7–H12 1.09, 1.57, 4.51; C1–H12 6.11, 1.28, 1.09; C2–C5 2.69, 2.31, 1.49